Calculated start, saddle point and product (gas phase, no zero-point energy; machine-learned potential, ±0.6 kcal/mol)

N/C(O)=C\C(=O)CO → N=C(O)/C=C(\O)CO ([1,5] hydrogen shift)

15
reactant, positions in Å
N -1.31 1.67 0.62
C -1.28 0.34 0.81
O -2.21 -0.22 1.60
C -0.34 -0.47 0.24
C 0.67 0.08 -0.60
O 0.78 1.28 -0.89
C 1.70 -0.86 -1.21
O 1.66 -2.19 -0.76
H -1.99 2.25 1.06
H -0.58 2.02 0.01
H -2.83 0.45 1.92
H -0.40 -1.53 0.41
H 1.51 -0.89 -2.28
H 2.68 -0.40 -1.06
H 1.95 -2.21 0.15

15
transition state, 4.7 kcal/mol above the reactant
N -1.26 1.63 0.59
C -1.32 0.35 0.85
O -2.25 -0.21 1.64
C -0.36 -0.52 0.27
C 0.60 0.05 -0.54
O 0.66 1.31 -0.80
C 1.67 -0.79 -1.20
O 1.70 -2.14 -0.80
H -1.94 2.25 1.00
H -0.29 1.76 -0.16
H -2.85 0.47 1.96
H -0.41 -1.58 0.44
H 1.48 -0.79 -2.28
H 2.63 -0.29 -1.04
H 1.97 -2.17 0.12

15
product, 0.1 kcal/mol relative to the reactant
N -1.35 1.68 0.65
C -1.35 0.41 0.86
O -2.23 -0.25 1.64
C -0.36 -0.46 0.26
C 0.60 0.04 -0.54
O 0.73 1.32 -0.85
C 1.66 -0.81 -1.20
O 1.66 -2.15 -0.78
H -2.09 2.18 1.12
H -0.01 1.80 -0.39
H -2.87 0.37 2.00
H -0.42 -1.51 0.45
H 1.48 -0.81 -2.27
H 2.62 -0.32 -1.04
H 1.94 -2.18 0.14

Bond lengths, start to saddle to product (Å; atoms in order): N1–H10 1.02, 1.23, 1.70; O6–H10 1.78, 1.23, 0.99